[1,5] shift of a group, calculated reaction energy and barrier (gas phase, no zero-point energy; closed-shell steps only)

(reaction energy, barrier; kJ/mol)
- c1coc(C2CC2)c1 → C1=CC2CCC=C1O2: 146 ± 1, 316 ± 1
- N#CC[C@@H]1C[C@H]1c1cccs1 → N#CC[C@@H]1CC=C2C=C[C@H]1S2: 173 ± 3, 354 ± 9
- OC1CC=NC1=S → C=C/N=C1/SC1O: 118 ± 2, 195 ± 2
- c1ccc(O[C@@H]2C[C@H]2c2cccs2)cc1 → C1=C[C@@H]2C[C@@H](Oc3ccccc3)C=C1S2: 197 ± 4, 381 ± 5
- Nc1ccc(C2CC2)cc1 → NC12C=CC(=CCC1)C=C2: 238 ± 3, 385 ± 3
- C/C(C#CCCl)=C/F → C=C=C=C(C)C(F)Cl: 24 ± 2, 255 ± 2
- N#C[C@@H]1C[C@H]1c1cccs1 → N#C[C@@H]1CC=C2C=C[C@H]1S2: 176 ± 3, 320 ± 3
- Cc1ccc(C2CC2)cc1 → CC12C=CC(=CCC1)C=C2: 226 ± 2, 387 ± 2
- CC1=CC=CC1N(C)C → CC1=CC(N(C)C)C=C1: 3 ± 3, 188 ± 3
- C/C=C\C(C)=N/CO → C=N/C(C)=C\C(C)O: 4 ± 2, 199 ± 2